Lowest calculated barriers found (gas phase, electronic energies; reactants and products apart; closed-shell steps only)

reaction, reaction energy, barrier (kcal/mol)
CC=O.c1c[nH]cn1 >> C=COC1NC=CN1  +20.4 ± 0.6  32.4 ± 0.6
CC=O.c1c[nH]cn1 >> C[C@@H](O)[C@H]1C=NC=N1  -0.4 ± 0.6  35.8 ± 0.6
CC=O.c1c[nH]cn1 >> CC(O)n1ccnc1  -13.0 ± 0.6  43.6 ± 0.6
CC=O.c1c[nH]cn1 >> C=COC1CN=CN1  +12.0 ± 0.6  46.8 ± 0.6
CC=O.c1c[nH]cn1 >> C=COC1CNC=N1  +12.7 ± 0.6  50.0 ± 0.6
CC=O.c1c[nH]cn1 >> CC(=O)C1C=NCN1  -0.4 ± 0.6  50.5 ± 0.6
CC=O.c1c[nH]cn1 >> CC(=O)N1C=CNC1  -4.9 ± 0.6  66.3 ± 0.6
COC(=O)CC=O.O=CO >> COC(=O)CC(O)OC=O  -14.4 ± 0.4  8.0 ± 0.4
COC(=O)CC=O.O=CO >> COC(O)(CC=O)OC=O  +3.4 ± 0.4  13.1 ± 0.4
COC(=O)CC=O.O=CO >> COC(=O)/C=C/OC(O)O  +3.8 ± 0.4  33.9 ± 0.4
COC(=O)CC=O.O=CO >> COC(=O)/C=C\OC(O)O  +6.0 ± 0.4  35.0 ± 0.4
COC(=O)CC=O.O=CO >> CO.O=CCC(=O)OC=O  +18.1 ± 0.4  47.9 ± 0.4
COC(=O)CC=O.O=CO >> COC(C)=O.O=CC(=O)O  -0.8 ± 0.4  86.8 ± 0.4
COP(=O)(OC)O/C=C/CC=O >> C#CCC=O.COP(=O)(O)OC  +26.6 ± 0.8  56.9 ± 0.9
COP(=O)(OC)O/C=C/CC=O >> COP1(O)(OC)O/C1=C/CC=O  +48.1 ± 0.8  60.9 ± 0.8
COP(=O)(OC)O/C=C/CC=O >> COP1(O)(O/C=C/CC=O)CO1  +46.8 ± 0.8  70.1 ± 0.8
COP(=O)(OC)O/C=C/CC=O >> COP(=O)(OC)O/C=C/C=C\O  +4.1 ± 0.8  73.9 ± 0.8